Calculated reaction path (gas phase, no zero-point energy; ±0.6 kcal/mol)

CC(S)=C=C(N)NCO → C/C(S)=C\C(=N)N.C=O (loss of formaldehyde)

Reactant (Å):
C -2.134 1.674 0.216
C -0.905 1.021 0.789
S -0.064 2.104 1.945
C -0.466 -0.172 0.489
C 0.116 -1.313 0.166
N -0.133 -2.522 0.819
N 0.954 -1.443 -0.955
C 1.216 -0.249 -1.716
O 1.991 0.728 -1.054
H -2.615 1.003 -0.489
H -2.838 1.924 1.009
H -1.870 2.600 -0.295
H 0.869 1.221 2.320
H 0.501 -3.265 0.574
H -0.276 -2.440 1.810
H 1.808 -1.935 -0.726
H 1.786 -0.533 -2.596
H 0.252 0.158 -2.022
H 1.435 1.148 -0.390

Transition state (Å), 16.5 kcal/mol above it:
C -0.703 1.944 1.402
C 0.227 0.761 1.448
S 0.901 0.537 3.065
C 0.511 -0.095 0.455
C 0.077 0.039 -0.895
N 0.246 1.181 -1.607
N -0.411 -1.037 -1.490
C -0.355 -2.397 -0.793
O 0.755 -2.530 -0.051
H -1.167 2.041 0.423
H -0.167 2.866 1.633
H -1.489 1.833 2.149
H 1.617 -0.552 2.767
H 0.832 1.881 -1.190
H 0.239 1.150 -2.613
H -0.547 -1.022 -2.489
H -1.295 -2.457 -0.228
H -0.396 -3.112 -1.621
H 0.857 -1.386 0.446

Product (Å), at -9.0 kcal/mol:
C -0.584 2.163 1.335
C 0.121 0.837 1.352
S 0.648 0.422 2.982
C 0.326 0.001 0.323
C -0.065 0.184 -1.087
N -0.085 1.476 -1.585
N -0.371 -0.868 -1.757
C 0.029 -3.348 -0.387
O 1.031 -3.308 0.286
H -1.130 2.313 0.411
H 0.131 2.978 1.465
H -1.282 2.216 2.170
H 1.224 -0.747 2.678
H 0.561 2.117 -1.157
H -0.107 1.545 -2.589
H -0.593 -0.635 -2.724
H -0.926 -2.943 -0.033
H 0.025 -3.800 -1.389
H 0.781 -0.961 0.514

Bond lengths, start to saddle to product (Å; atoms in order): N7–C8 1.44, 1.53, 2.86; O9–H19 0.96, 1.25, 2.37; C4–H19 2.48, 1.34, 1.08


C[C@@H]1CC[C@H](F)O1 → CC1CC=CO1.F (loss of hydrogen fluoride)

Reactant (Å):
C 0.195 -0.748 1.621
C -0.087 0.529 0.854
C -1.130 0.374 -0.249
C -0.292 -0.031 -1.469
C 1.134 0.362 -1.083
F 1.914 -0.791 -1.001
O 1.082 0.985 0.144
H -0.675 -1.017 2.220
H 0.425 -1.570 0.946
H 1.045 -0.606 2.285
H -0.335 1.332 1.545
H -1.623 1.328 -0.425
H -1.890 -0.362 0.003
H -0.320 -1.100 -1.659
H -0.608 0.481 -2.375
H 1.653 1.015 -1.779

Transition state (Å), 50.9 kcal/mol above it:
C 0.186 -0.703 1.617
C -0.109 0.575 0.870
C -1.159 0.447 -0.235
C -0.305 0.167 -1.464
C 0.988 0.642 -1.100
F 1.450 -1.529 -1.195
O 1.134 0.942 0.137
H -0.698 -0.997 2.179
H 0.462 -1.486 0.912
H 1.008 -0.552 2.314
H -0.284 1.411 1.542
H -1.729 1.369 -0.345
H -1.850 -0.362 -0.010
H 0.215 -0.939 -1.455
H -0.666 0.404 -2.455
H 1.847 0.788 -1.735

Product (Å), at +13.1 kcal/mol:
C 0.210 -0.565 1.679
C -0.053 0.683 0.869
C -1.107 0.486 -0.240
C -0.251 0.479 -1.481
C 0.991 0.829 -1.135
F 0.657 -2.370 -1.400
O 1.186 1.048 0.185
H -0.678 -0.824 2.256
H 0.451 -1.402 1.024
H 1.037 -0.405 2.365
H -0.292 1.522 1.518
H -1.832 1.300 -0.269
H -1.656 -0.444 -0.094
H 0.557 -1.447 -1.458
H -0.595 0.318 -2.489
H 1.862 0.970 -1.755

Bond lengths, start to saddle to product (Å; atoms in order): C4–H14 1.09, 1.22, 2.09; C5–F6 1.40, 2.22, 3.23; F6–H14 2.35, 1.39, 0.93


FC(=S)/N=C1/NNO1 → N=[NH+]/C([O-])=N/C(F)=S (ring opening)

Reactant (Å):
F -0.350 3.124 -0.513
C -0.411 1.824 -0.798
S -1.262 1.307 -2.073
N 0.342 1.141 0.113
C 0.231 -0.114 0.236
N 0.914 -0.989 1.059
N -0.056 -2.016 0.695
O -0.579 -1.058 -0.305
H 0.932 -0.775 2.048
H 0.454 -2.679 0.111

Transition state (Å), 22.1 kcal/mol above it:
F 0.190 2.778 -1.193
C -0.566 1.821 -0.661
S -2.143 1.717 -0.970
N 0.176 1.084 0.227
C 0.243 -0.182 0.152
N 0.555 -1.030 1.229
N 0.491 -2.229 0.630
O 0.031 -0.991 -0.855
H -0.014 -0.939 2.060
H 1.252 -2.263 -0.046

Product (Å), at -30.5 kcal/mol:
F -0.185 3.087 -0.119
C -0.590 1.881 -0.531
S -1.668 1.755 -1.731
N 0.028 0.937 0.237
C -0.034 -0.312 -0.127
N 0.722 -1.087 1.011
N 0.866 -2.300 0.954
O -0.415 -1.070 -0.982
H 1.101 -0.567 1.805
H 0.392 -2.557 0.057

Bond lengths, start to saddle to product (Å; atoms in order): N7–O8 1.48, 1.99, 2.63